Retro-[4+2] cycloaddition, calculated barrier (electronic energies, gas phase; closed-shell steps only)

(barrier; kcal/mol)
- CC1=C(F)C(C)CCS1 → C/C=C(/F)C(C)=S.C=C: 58.5 ± 0.7
- C[C@H]1C=CO[C@H](C)C1 → C/C=C/C=O.C=CC: 52.9 ± 0.3
- N#COC1=C=NNCO1 → C=N.N#COC(=O)C#N: 9.3 ± 0.7
- CC(C)(Cl)C1=NCCSC1F → C=N/C(=C\F)C(C)(C)Cl.C=S: 59.8 ± 0.8
- NCC1=NCO[C@H](CBr)[C@@H]1N → C=N/C(=C\N)CN.O=CCBr: 61.2 ± 0.8
- C/C=C1\OC(N)=CC(NC)O1 → CC=C=O.CN/C=C/C(N)=O: 20.2 ± 0.8
- CC1=C=CCP(Cl)O1 → C#CC(C)=O.C=PCl: 48.8 ± 0.6
- Nc1no[nH][nH]o1 → N=N.NC(=O)N=O: 6.7 ± 0.6
- CC1=C=CCP(Cl)O1 → C=CC#CC.O=PCl: 11.5 ± 0.6
- ON1CO[C@H](Cl)S[C@@H]1S → C=[N+](O)C([S-])S.O=CCl: 36.3 ± 0.6